Easiest reactions found, calculated (gas phase, no zero-point energy; ±0.7 kcal/mol)

From CC1(O)C=C(N)C([SiH3])=NC1
→ CC1(O)C=NC([SiH3])=C(N)C1: barrier 41.0 kcal/mol   energy change -3.2 kcal/mol  ([1,5] hydrogen shift)
→ C=N/C([SiH3])=C(N)\C=C(/C)O: barrier 44.3 kcal/mol   energy change 15.8 kcal/mol  (ring opening)
→ C=N/C([SiH3])=C(N)\C=C(\C)O: barrier 47.7 kcal/mol   energy change 7.7 kcal/mol  (ring opening)
→ C[C@@]12CNC([SiH3])=C(N)[C@@H]1O2: barrier 58.9 kcal/mol   energy change 15.3 kcal/mol
→ CC1(O)C=[NH+][C-]([SiH3])C(N)=C1: barrier 59.3 kcal/mol   energy change 10.8 kcal/mol  ([1,2] hydrogen shift)
→ CN1CC(O)=CC(N)=C1[SiH3]: barrier 64.1 kcal/mol   energy change 7.3 kcal/mol  ([1,5] shift of a group)
→ C[C@@]1(O)C=N[C@]2([SiH3])[C@@H](N)[C@@H]21: barrier 69.4 kcal/mol   energy change 13.0 kcal/mol
→ C/N=C([SiH3])\C(N)=C/C(C)=O: barrier 92.9 kcal/mol   energy change 6.4 kcal/mol